Calculated barriers (electronic energies, gas phase; relative to separate molecules; ±3 kJ/mol)

CC(=O)CC(=O)F.FB(F)F

| product | barrier (kJ/mol) | kind |
|---|---|---|
| C[C@]1(F)C[C@@](F)(OB(F)F)O1 | 115 |  |
| CC1(F)CC(O[B-](F)(F)F)=[O+]1 | 235 |  |